Computed reactions, easiest found (electronic energies, gas phase; products apart; closed-shell steps only; machine-learned potential, ±3 kJ/mol)

Reactant: C=C(N)P1CCC1(C)Cl
Product: C=C(Cl)CC/P=C(/C)N
Barrier: 185 kJ/mol
Reaction energy: +2 kJ/mol

Reactant: C=C(N)P1CCC1(C)Cl
Product: C=C(N)P1CCC1=C.Cl
Barrier: 217 kJ/mol
Reaction energy: +84 kJ/mol

Reactant: C=C(N)P1CCC1(C)Cl
Product: CC(=N)P1CCC1(C)Cl
Barrier: 261 kJ/mol
Reaction energy: -15 kJ/mol

Reactant: FC(F)(F)CC=C=Cc1cccs1
Product: FC(F)(F)CC#C/C=C1\CC=CS1
Barrier: 242 kJ/mol
Reaction energy: +71 kJ/mol